Calculated reaction energies (electronic energies, gas phase; reactants and products apart; closed-shell steps only; machine-learned potential, ±0.03 eV)

C[Si:1](Cl)(CCF)[CH3:2].[CH:3]#[N:4]>>C[Si:1](Cl)(CCF)/[N:4]=[CH:3]\[CH3:2]
broken Si1–C2; formed Si1–N4, C2–C3
ΔE = -0.79 eV

C[Si:1](Cl)(CCF)[CH3:2].N#[CH:3]>>C[Si:1](Cl)(CCF)[C:3]#N.[CH4:2]
broken Si1–C2, C3–H4; formed Si1–C3, C2–H4
ΔE = -0.45 eV

C[Si](C)(Cl)C[CH2:1][F:2].[CH:3]#[N:4]>>C[Si](C)(Cl)C[CH2:1]/[N:4]=[CH:3]\[F:2]
broken C1–F2; formed C1–N4, F2–C3
ΔE = -0.43 eV